Loss of formic acid: 6 computed examples (gas phase, no zero-point energy; closed-shell steps only; from a machine-learned potential)

barrier in kcal/mol
- CC[C@@](O)(F)[C@@](C)(O)OC=O → CCC(O)(F)C(C)=O.O=CO: 22.2 ± 0.8
- CC[C@@](O)(F)[C@@](C)(O)OC=O → C=C(O)C(O)(F)CC.O=CO: 46.2 ± 0.8
- O=C=NCOCO → C=NC=O.O=CO: 52.4 ± 0.5
- C=C(CC(C)C)OC=O → C#CCC(C)C.O=CO: 57.0 ± 0.4
- C=C(CC(C)C)OC=O → C=C=CC(C)C.O=CO: 61.0 ± 0.4
- CCC/C=C/C(O)O → C=CCCC.O=CO: 77.7 ± 0.3